Calculated barriers (electronic energies, gas phase; relative to separate molecules; machine-learned potential, ±4 kJ/mol)

C[S+](C)[CH2-:2].O=C(c1ccco1)[CH3:1] → C[S+](C)[CH3:2].[O-]C(c1ccco1)=[CH2:1] (hydrogen transfer between molecules): broken C1–H3; formed H3–C2; barrier 68 kJ/mol